Computed reactions, easiest found (gas phase, no zero-point energy; reactants and products apart; closed-shell steps only)

reactant: O=C(F)OC1CC1=S
product: C=C1SC1OC(=O)F
barrier: 29.4 ± 0.6 kcal/mol
reaction energy: -11.7 ± 0.6 kcal/mol

reactant: O=C(F)OC1CC1=S
product: C=CC(=S)OC(=O)F
barrier: 34.2 ± 0.6 kcal/mol
reaction energy: -24.1 ± 0.6 kcal/mol

reactant: O=C(F)OC1CC1=S
product: O=C(O)F.S=C1C=C1
barrier: 40.5 ± 0.6 kcal/mol
reaction energy: 14.3 ± 0.6 kcal/mol

reactant: O=C(F)OC1CC1=S
product: O=C(F)OSC1=CC1
barrier: 51.6 ± 0.6 kcal/mol
reaction energy: 24.1 ± 0.6 kcal/mol

reactant: O=C(F)OC1CC1=S
product: C=C(C=S)OC(=O)F
barrier: 66.0 ± 2.1 kcal/mol
reaction energy: -21.5 ± 0.6 kcal/mol

reactant: C/C(Cl)=C1\BC(C)CC=N1
product: C/C(Cl)=C/N=C\[C@@H]1B[C@H]1C
barrier: 54.2 ± 0.7 kcal/mol
reaction energy: 43.1 ± 0.7 kcal/mol

reactant: C/C(Cl)=C1\BC(C)CC=N1
product: C[C@@H]1BC([C@@H](C)Cl)=NC=C1
barrier: 68.3 ± 0.7 kcal/mol
reaction energy: 2.4 ± 0.7 kcal/mol

reactant: C/C(Cl)=C1\BC(C)CC=N1
product: C=C=C1BC(C)CC=N1.Cl
barrier: 70.9 ± 0.7 kcal/mol
reaction energy: 32.3 ± 0.7 kcal/mol

reactant: C/C(Cl)=C1\BC(C)CC=N1
product: C/C(Cl)=C1\B[C@@H](C)[C@@H]2CN12
barrier: 76.8 ± 0.8 kcal/mol
reaction energy: 20.0 ± 0.7 kcal/mol

reactant: C/C(Cl)=C1\BC(C)CC=N1
product: C/C(Cl)=C1\BC(C)C[C]N1
barrier: 80.9 ± 0.7 kcal/mol
reaction energy: 34.6 ± 0.7 kcal/mol

reactant: C#C[C@@H]1O[C@@H]1F
product: C#CCC(=O)F
barrier: 51.6 ± 2.1 kcal/mol
reaction energy: -37.8 ± 0.4 kcal/mol

reactant: C#C[C@@H]1O[C@@H]1F
product: C#CC(=O)CF
barrier: 69.4 ± 2.0 kcal/mol
reaction energy: -17.5 ± 0.4 kcal/mol

reactant: CC(=O)[C@@H]1O[C@H]1CC#N
product: CC(=O)CC(=O)CC#N
barrier: 56.9 ± 2.1 kcal/mol
reaction energy: -26.0 ± 0.6 kcal/mol

reactant: CC(=O)[C@@H]1O[C@H]1CC#N
product: CC(=O)C(C=O)CC#N
barrier: 58.1 ± 2.1 kcal/mol
reaction energy: -19.9 ± 0.6 kcal/mol

reactant: CC(=O)[C@@H]1O[C@H]1CC#N
product: CC(=O)C(O)/C=C\C#N
barrier: 61.4 ± 0.6 kcal/mol
reaction energy: -14.4 ± 0.6 kcal/mol

reactant: CC(=O)[C@@H]1O[C@H]1CC#N
product: C=C1O[C@H]1[C@@H](O)CC#N
barrier: 66.3 ± 0.6 kcal/mol
reaction energy: 19.9 ± 0.6 kcal/mol

reactant: CC(=O)[C@@H]1O[C@H]1CC#N
product: C=C=NC(C=O)C(C)=O
barrier: 68.7 ± 0.6 kcal/mol
reaction energy: 11.6 ± 0.6 kcal/mol

reactant: CC(=O)[C@@H]1O[C@H]1CC#N
product: C[C@@H]1O[C@H]1C(=O)CC#N
barrier: 86.5 ± 0.6 kcal/mol
reaction energy: 0.4 ± 0.6 kcal/mol

reactant: C=C(C)C1(O)OC(=O)ON1P
product: C=C(C)/C(O)=[N+](/[O-])P.O=C=O
barrier: 23.2 ± 0.8 kcal/mol
reaction energy: -2.4 ± 0.8 kcal/mol

reactant: C=C(C)C1(O)OC(=O)ON1P
product: C=C(C)C(=O)OC(=O)ONP
barrier: 38.3 ± 0.8 kcal/mol
reaction energy: 0.6 ± 0.8 kcal/mol

reactant: C=C(C)C1(O)OC(=O)ON1P
product: C=C(C)C(O)(N=P)OC(=O)O
barrier: 58.9 ± 0.9 kcal/mol
reaction energy: -27.4 ± 0.8 kcal/mol

reactant: C#CN/C=N/C.C=C(C)C#CS
product: C=C(C)C(=C=S)C(=C)N/C=N/C
barrier: 14.5 ± 0.9 kcal/mol
reaction energy: -59.4 ± 0.8 kcal/mol

reactant: C#CN/C=N/C.C=C(C)C#CS
product: C=C(C)C#CS.C=C=N/C=N/C
barrier: 19.9 ± 0.8 kcal/mol
reaction energy: -8.3 ± 0.8 kcal/mol

reactant: C#CN/C=N/C.C=C(C)C#CS
product: C#C/N=C\N(C)C(C)(C)C#CS
barrier: 36.8 ± 0.8 kcal/mol
reaction energy: -15.0 ± 0.8 kcal/mol